Loss of formaldehyde, calculated barrier (electronic energies, gas phase; closed-shell steps only)

(barrier; kJ/mol)
- CCCOCN=C=O → C=O.CCCOC#N: 363 ± 2
- CC(S)C=O → C=O.CC=S: 308 ± 8
- O=CC(CO)CC(=O)O → C=O.O=C(O)C/C=C\O: 176 ± 2
- CC(C=O)CCO → C=O.CC(C)C=O: 395 ± 1
- O=CC(CF)CCCO → C=O.FCC1CCCO1: 427 ± 9
- COCC(C)C=O → C/C=C\OC.C=O: 294 ± 1
- COC(=O)C(C)C=O → C=O.CC([C]O)C=O: 450 ± 1
- O=CC(CO)CC(F)F → C=O.O/C=C\CC(F)F: 175 ± 3
- COc1ccc(CCC=O)cc1 → C=O.O=CCCc1ccccc1: 460 ± 2
- O=CC(CO)CS → C=O.O=CCCS: 401 ± 2
- CC(C=O)[Si](C)(C)C → C=C[Si](C)(C)C.C=O: 342 ± 3
- O=CC(CCl)C1CC1 → C=C/C=C\CCl.C=O: 449 ± 9
- O=CC(Cl)Cc1ccc(F)cc1 → C=O.Fc1ccc(/C=C/Cl)cc1: 299 ± 4
- CC(C)C(C)C=O → C=CC(C)C.C=O: 342 ± 1
- O=CCCc1ccc(F)cc1 → C=Cc1ccc(F)cc1.C=O: 303 ± 3